Calculated relative energies of isomers, kcal/mol (gas phase, no zero-point energy; best shapes found; from a machine-learned potential)

isomer,energy
C/N=C(\C)SNCCO,0
C/N=C(\C)OCCNS,6 ± 1
CC1OCC[NH+]([S-])N1C,38 ± 1

isomer,energy
CC(=O)NC1C=CC=CC=C1,0
CC(=O)N1[C@H]2C=CC[C@@H]1C=C2,3 ± 1
CC(=O)N[C@H]1[C@H]2C=CC=C[C@H]21,4 ± 1
CC1=N[C@H]2C=CC=CC[C@H]2O1,4 ± 1
CC1=N[C@H]2C=CC[C@H](C=C2)O1,19 ± 1
C[C@]12N[C@@H]3C=C[C@H]1C=C[C@@H]3O2,28 ± 1

isomer,energy
C[Si](C)(C)NC(=S)NF,0
C[Si](C)(C)N/C(S)=N\F,5 ± 1
C[Si](C)(C)[NH2+]/C([S-])=N\F,23 ± 1
C[Si](C)(C)[NH2+]/C([S-])=N/F,24 ± 1
C[Si](C)(C)[NH+](F)C(=N)[S-],33 ± 1

isomer,energy
CC(C)NC(=N)SOC(F)(F)F,0
CC(C)NC(=S)NOC(F)(F)F,12 ± 1
CC(C)N/C(S)=N\OC(F)(F)F,19 ± 1
CC(C)[NH2+]/C([S-])=N\OC(F)(F)F,35 ± 1

isomer,energy
COC1C(=S)C=CC1=S,0
CO[C@@H]1[C@]23C=C[C@]12SS3,61 ± 1
CO[C]C12CC=C1SS2,87 ± 1
CO[C][C@]12SS[C@]13C[C@H]23,93 ± 1

isomer,energy
NC(=S)Nc1ccco1,0
NC1=N[C@H]2OC=C[C@H]2S1,5 ± 1
NC(=S)/N=C1/C=CCO1,7 ± 1
N/C(S)=N\c1ccco1,9 ± 1
NC(=S)/N=C1/CC=CO1,10 ± 1
N=C(S)Nc1ccco1,14 ± 1
[NH3+]/C([S-])=N/c1ccco1,25 ± 1
N=C([S-])/[NH+]=C1\CC=CO1,30 ± 1
N=C([S-])[NH2+]c1ccco1,36 ± 1
N/C([S-])=N/c1ccc[oH+]1,60 ± 1

isomer,energy
CC(=O)OSC(=N)NC(F)F,0
CC(=O)ONC(=S)NC(F)F,15 ± 1
CC(=O)O/N=C(/S)NC(F)F,24 ± 1
CC(=O)ON/C(S)=N\C(F)F,28 ± 1
CC(=O)O/N=C(\[S-])[NH2+]C(F)F,44 ± 1
C=C1ONC(S)(NC(F)F)O1,50 ± 1

isomer,energy
C#COC(=O)/C(C)=N\C(C)O,0
C#CO/C(OC)=C(C)/N=C/O,24 ± 1
C#COC1(/C(C)=N\CO)CO1,39 ± 1

isomer,energy
CC1=NN(S)SNC1,0
CC1CNS[N+]([S-])=N1,6 ± 1
C=C1CNSN(S)N1,9 ± 1
C/C(CNS)=N/N=S,14 ± 1
CC1=[NH+]N([S-])SNC1,22 ± 1
C/C(CN=S)=N/NS,25 ± 2

isomer,energy
CC1C=CCOC1(C)C,0
CC(C)C(C)/C=C\C=O,4 ± 1
CC(C)=C(C)/C=C\CO,14 ± 1
C=C(C)C(C)/C=C\CO,17 ± 1